Isomers by computed energy, kcal/mol (gas phase, electronic energies; best shapes found; from a machine-learned potential)

isomer,energy
C[C@@H]1CO[C@@H]1C=N,0.0
CC(CO)C1=NC1,8.9 ± 0.5
C[C@@H]1CO[C@@]12CN2,12.6 ± 0.5
CCCOC1=NC1,14.2 ± 0.5

isomer,energy
CC1=CCCC(C)(NC#N)B1,0.0
CC1=CCCC(C)(N=C=N)B1,4.2 ± 0.8
C=C/C=C(/C)B/C(C)=N\C=N,27.0 ± 0.8

isomer,energy
CC1(C=O)CCCCC1,0.0
C[C@H]1CCC[C@H](C=O)C1,0.5 ± 0.4
C[C@@]12CCC[C@@H](C1)[C@@H]2O,16.0 ± 0.4

isomer,energy
SCCCC1CS1,0.0
SCCC1CCS1,0.9 ± 0.5
SC/C=C/CCS,3.3 ± 0.5

isomer,energy
C/N=C(Cl)\C(N)=C/N,0.0
C/N=C(/Cl)C(N)C=N,3.9 ± 0.6
C=N[C@]1(Cl)[C@H](N)[C@@H]1N,16.6 ± 0.6

isomer,energy
FC1CCCCP1,0.0
CC(F)P1CCC1,13.6 ± 0.5
C=CCPC(C)F,18.9 ± 0.5

isomer,energy
C[C@@H]1SCCC[C@H]1O,0.0
C[C@@H](O)[C@@H]1CCCS1,0.3 ± 0.6
CCCSC(C)C=O,13.5 ± 0.6
CCSCCCC=O,14.2 ± 0.6
C=CC[C@@H](O)[C@H](C)S,20.6 ± 0.6

isomer,energy
CC1=NC(C)(N)N=CC1,0.0
C=C1CC=NC(C)(N)N1,5.2 ± 0.6
C=C(CC=N)NC(C)=N,11.1 ± 0.7
CC(=N)C/C=N\C(C)=N,12.4 ± 0.6
C=C(N)C/C=N\C(C)=N,15.1 ± 0.6
C/C(N)=N/C1CC(=N)C1,15.9 ± 0.6
C=C(N)/N=C\CC(C)=N,19.4 ± 0.6
C=C1CC=NC(C)([NH3+])[N-]1,48.1 ± 0.6

isomer,energy
CCC(=S)/C=N/SC,0.0
C/C=C(S)\C=N\SC,3.1 ± 0.6
C/C=C(S)/C=N/SC,5.2 ± 0.6

isomer,energy
NC1(Cl)NCNO1,0.0
N=C(Cl)NCNO,2.0 ± 0.5
N/C(Cl)=N\CNO,5.5 ± 0.5